[1,3] hydrogen shift: 10 computed examples (gas phase, electronic energies; closed-shell steps only; ±0.6 kcal/mol)

reaction energy, barrier in kcal/mol
- NN(S)C1CC1=O → [NH3+]N([S-])C1CC1=O: 21.4, 31.3
- CC(=O)Nc1ccccn1 → C/C(O)=N\c1ccccn1: 12.9, 48.6
- CS(=O)c1cccnc1 → [CH2-][S+](O)c1cccnc1: 28.9, 51.7
- C=C=C1CC=NCO1 → C=CC1=CC=NCO1: -27.3, 60.3
- O=C=C1C2=CC12 → O=CC1=C2C=C12: 13.8, 63.2
- CS(=O)(=O)c1cccnc1 → C=S(=O)(O)c1cccnc1: 47.8, 64.3
- CC(=O)CON(C)CO → C/C(O)=C\ON(C)CO: 12.3, 71.2
- N=C1C=C2CCCC2(F)C1 → NC1=CC2(F)CCCC2=C1: 9.2, 74.6
- C/C(N)=C(\CN)C(O)C=O → C=C([NH3+])[C-](CN)C(O)C=O: 49.8, 74.7
- C/C(N)=C/[SiH](C)C#N → C=C([NH3+])[CH-][SiH](C)C#N: 51.5, 78.3